Calculated relative energies of isomers, kcal/mol (electronic energies, gas phase; best shapes found; machine-learned potential, ±0.6 kcal/mol)

isomer,energy
C/C(C#N)=C(/N)C(C)O,0
C=C1C(=N)O[C@@H](C)[C@H]1N,6
C=C(C#N)[C@H](N)[C@H](C)O,10
C[C@H](O)[C@H]1[NH2+]C[C-]1C#N,61